Dissociation, calculated barrier (gas phase, no zero-point energy; machine-learned potential)

barrier in kcal/mol
CN(N)C1(N=S)CS1 | CN=[NH2+].[S-]/N=C1/CS1 | 26.6 ± 2.1
CNC(C)(Br)C=N | C/[NH+]=C(/C)C=N.[Br-] | 16.4 ± 0.5
CNC(Cl)(CCO)PO | CNC(CCO)=[PH]=[OH+].[Cl-] | 21.8 ± 0.7
C=C(C)C(O)OONC | C=C(C)C([O-])O.C[NH+]=O | 12.2 ± 2.1
FC(Cl)O/C=C\[SiH3] | F/C=[O+]/C=C\[SiH3].[Cl-] | 44.3 ± 0.6
C=C(C)C(O)[CH-]C#N | C=C(C)/C=C/C#N.[OH-] | 21.0 ± 0.6